Ring opening, calculated (electronic energies, gas phase; from a machine-learned potential)

(reaction energy, barrier; kJ/mol)
- CC/N=C1\N=C2CN(C)C21 → CCN=C=NC1=CN(C)C1: -126 ± 3, 97 ± 3
- NC1OC=C1Cl → N/C=C(/Cl)C=O: -134 ± 2, 63 ± 2
- C=C1C2=CCC1O2 → C=C[C-]1[O+]=CC1=C: -104 ± 8, 74 ± 1
- CC(C)C1=NCC1(O)S → C=N/C(=C(\O)S)C(C)C: -16 ± 3, 179 ± 3
- NC1=C(N)N(CP)C1 → C=C(N)/C(N)=N/CP: -118 ± 2, 110 ± 2
- NC1=CCC1O → C=C/C(N)=C\O: -22 ± 2, 179 ± 2
- COC1=NC(C)NC=N1 → C/C=N/C(=N\C=N)OC: 76 ± 3, 120 ± 3
- C#CC1=COC1O → C#C/C(C=O)=C\O: -108 ± 1, 56 ± 1
- CC1=COC(C)N1C → C/C=[N+](C)/C(C)=C\[O-]: 81 ± 2, 97 ± 2
- NC1=CCC1O → C=C/C(N)=C/O: -46 ± 2, 118 ± 2
- C=C(OC)C1(CO)C(C)=C1N → C=C(OC)/C(CO)=C(/C)[C]N: 28 ± 3, 115 ± 3
- COC1(CS)CN1 → [CH2-]/[NH+]=C(/CS)OC: 105 ± 2, 211 ± 2
- O=C=C1C2NCN12 → [O-]C#C[N+]1=CNC1: 1 ± 2, 117 ± 2